Calculated reactions and barriers (gas phase, no zero-point energy; relative to separate molecules; products apart, ions in contact; machine-learned potential)

N#CC(F)=C=[C:1]1S[CH2:2]1 → N#CC(F)=C=[C-:1][S+]=[CH2:2] (ring opening): broken C1–C2; activation energy 43.8 ± 2.1 kcal/mol, energy change 33.4 ± 0.6 kcal/mol

N#C[C:1](=C=C1[CH2:3][S:4]1)[F:2] → N#C[C:1]#CC([CH2:3][F:2])=[S:4] (rearrangement): broken C1–F2, C3–S4; formed F2–C3; activation energy 63.7 ± 0.6 kcal/mol, energy change -10.2 ± 0.6 kcal/mol

NC(OC=O)[SH:5].O=N[C:3]([CH:2]=[O:1])=[S:4] → N[C@H](OC=O)[S:5][C@:3]1(N=O)[C@H:2]([OH:1])[S:4]1 (two become one): broken S5–H6; formed O1–H6, C2–S4, C3–S5; activation energy 11.3 ± 2.2 kcal/mol, energy change -22.7 ± 2.2 kcal/mol

O=COC(S)[NH2:3].O=NC(=S)[CH:2]=[O:1] → O=CO[C@H](S)[NH:3][C@@H:2](C(=S)N=O)[OH:1] (addition): broken N3–H4; formed O1–H4, C2–N3; activation energy 32.6 ± 2.2 kcal/mol, energy change -14.6 ± 2.2 kcal/mol

C=C1N=C[CH:2]=[CH:3]1.C=C[BH:1]C(P)S → C=C[B:1]([C@H](P)S)[C@H:3]1C(=C)N=C[CH2:2]1 (addition): broken B1–H4; formed B1–C3, H4–C2; activation energy 7.2 ± 0.8 kcal/mol, energy change -30.6 ± 0.8 kcal/mol

C=C1N=C[CH:3]=[CH:4]1.C=[CH:1][BH:2]C(P)S → C=C1N=C[CH2:3][C@:4]1([CH:1]=C)[BH:2][C@H](P)S (two become one): broken C1–B2, C4–H5; formed C1–C4, B2–C4, C3–H5; activation energy 37.7 ± 0.9 kcal/mol, energy change -20.4 ± 0.8 kcal/mol

C1=N[C:5](=[CH2:4])[CH:3]=[CH:2]1.PC(S)BC=[CH2:1] → P[C@H](S)B/C=[CH:1]\[C@@:5]12N=C[CH2:2][C@@H:3]1[CH2:4]2 (two become one): broken C1–H6; formed C1–C5, H6–C2, C3–C4; activation energy 100.0 ± 2.2 kcal/mol, energy change -12.8 ± 0.8 kcal/mol

C/N=[C:1]1/[CH2:2][N:3]=[N:4]1 → CN=[C:1]=[CH2:2].[N:3]#[N:4] (retro-[2+2] cycloaddition): broken C1–N4, C2–N3; activation energy 25.0 ± 0.5 kcal/mol, energy change -49.8 ± 0.4 kcal/mol

C/N=C1\N=[N:2][CH2:1]1 → C/N=C1\[N-][NH+:2]=[CH:1]1 ([1,2] hydrogen shift): broken C1–H3; formed N2–H3; activation energy 72.2 ± 0.4 kcal/mol, energy change 28.1 ± 0.5 kcal/mol

C/[N:1]=C1\N=N[CH2:2]1 → C[NH:1]C1=[CH:2]N=N1 ([1,3] hydrogen shift): broken C2–H3; formed N1–H3; activation energy 86.0 ± 0.5 kcal/mol, energy change 17.6 ± 0.4 kcal/mol

C1/C(=N/[CH3:1])N=[N:2]1 → C1C(N=[CH2:1])=N[NH:2]1 ([1,5] hydrogen shift): broken C1–H3; formed N2–H3; activation energy 91.8 ± 0.4 kcal/mol, energy change 2.0 ± 0.4 kcal/mol

C1CS[C:5](=[O:4])P1.S/[CH:1]=C1/[CH2:2][SiH2:3]1 → S[C@@H:1]1C(=[CH2:2])[SiH2:3][O:4][C@@:5]12PCCS2 (two become one): broken C2–Si3; formed C1–C5, Si3–O4; activation energy 17.8 ± 0.8 kcal/mol, energy change -62.6 ± 0.8 kcal/mol

C1CS[C:4](=[O:3])P1.S/[CH:1]=C1\[SiH2][CH2:2]1 → S[C@H:1](C1=[CH:2][SiH2]1)[C@@:4]1([OH:3])PCCS1 (addition): broken C2–H5; formed C1–C4, H5–O3; activation energy 37.1 ± 0.8 kcal/mol, energy change -8.2 ± 0.8 kcal/mol

C(/[SH:1])=[C:2]1\C[SiH2]1.C1CS[C:4](=[O:3])P1 → C(=[S:1])[C@:2]1([O:3][C@@H:4]2PCCS2)C[SiH2]1 (addition): broken S1–H5; formed C2–O3, H5–C4; activation energy 39.2 ± 0.8 kcal/mol, energy change -3.8 ± 0.8 kcal/mol

C[S+](C)[CH2-:4].O=C(F)[CH2:1][CH2:2][F:3] → C[S+](C)[CH3:4].O=C(F)[CH:1]=[CH2:2].[F-:3] (loss of fluoride): broken C1–H5, C2–F3; formed H5–C4; activation energy 12.0 ± 0.7 kcal/mol, energy change -14.7 ± 0.7 kcal/mol